Calculated relative energies of isomers, kcal/mol (gas phase, no zero-point energy; best shapes found; from a machine-learned potential, ±0.5 kcal/mol)

C=C/C(CC(=C)C)=[O+]/COC < C=C/C(=C/C(=C)C)OC[OH+]C < C=CC(/C=C(\[CH2+])C)OCOC
0, 19, 30

Cc1ncco1 < C=C=NC(C)=O < CC1=N[C]CO1
0, 24, 63

C=C(C#N)/C=C/P < C=C(C#N)/C=C\P < N#CC1=CC(P)C1
0, 3, 10

CCC(CC)(NC)ON < CCC(C)(CON)NC ≈ CNC(C)(C)CCON
0, 6, 6

C#C/N=C(/N)C#N < N#C/C=N\C#CN < N=C1C=NC=C=N1 < NC1=C=NC=C=N1
0, 10, 17, 21

C[C@@H]1NCC(=O)[C@H](C)ON1 < C/C=N/CC(=O)C(C)ON < C/C(ON)=C1/CNC(C)O1 < C/C=N/C/C(O)=C(\C)ON
0, 11, 14, 20